Isomers, calculated energies in kJ/mol (electronic energies, gas phase; best shapes found; from a machine-learned potential)

FCc1cnco1 < C=C1C=NC(F)O1 < O=C/N=C\C=C/F < F/C=C1\C=NCO1 < O=CN=C=CCF ≈ [C-]#[N+]/C=C(\O)CF
0, 25 ± 2, 73 ± 2, 82 ± 2, 115 ± 2, 115 ± 2

---

CC(=O)C(C#N)NN < CC(=O)C1NNC1=N < CC(=O)C1=C(N)NN1 < C/C(O)=C/NN=C=N < C/C([O-])=C/NNC#[NH+]
0, 39 ± 2, 62 ± 2, 87 ± 2, 254 ± 9